[1,3] shift of a group, calculated reaction energy and barrier (electronic energies, gas phase)

(reaction energy, barrier; eV)
CC(C)N=C=C=NO → CC(C)/N=C(\O)C#N: -3.22 ± 0.02, 0.98 ± 0.02
N=C=C(CCl)N(O)F → N=C(F)/C(CCl)=N/O: -2.90 ± 0.02, 0.77 ± 0.03
C=NC(C)(O)NC → CN/C(C)=N/CO: -0.31 ± 0.02, 2.21 ± 0.02
CC#CC(C)(C)[SiH](C)C → CC(C)=C=C(C)[SiH](C)C: -0.16 ± 0.03, 2.12 ± 0.03
COC1=C=NCCN1 → COC1(C#N)CCN1: -1.49 ± 0.02, 1.48 ± 0.09
CC(F)(C=O)PN → C/C(F)=C\OPN: -0.17 ± 0.02, 2.25 ± 0.02